Computed reactions, easiest found (gas phase, electronic energies; relative to the pair in contact; products in contact; machine-learned potential)

Reactions of N=C=NCC1CO1.[BH4-]
→ B.N=C=NCCC[O-]: activation energy 89 ± 3 kJ/mol, ΔE = 15 ± 2 kJ/mol
→ B.C=CCO.N#C[NH-]: activation energy 198 ± 2 kJ/mol, ΔE = -66 ± 2 kJ/mol
→ BN([C-]=N)CC1CO1.[H][H]: activation energy 282 ± 9 kJ/mol, ΔE = 77 ± 2 kJ/mol
→ BN/[C-]=N\CC1CO1.[H][H]: activation energy 296 ± 9 kJ/mol, ΔE = 91 ± 3 kJ/mol